Loss of methanol: 6 computed examples (electronic energies, gas phase; products apart; closed-shell steps only; from a machine-learned potential, ±3 kJ/mol)

reaction energy, barrier in kJ/mol
C=C/C=N/C(C)(O)OC>>C=C/C=N/C(C)=O.CO  31  168
CCC1=NNOC1CO>>CCc1conn1.CO  -13  283
CO[C@](C)(O)[C@H](O)F>>CC(=O)C(O)F.CO  61  200
CCO[C@](F)(OC)[C@H](O)CO>>CCO/C(F)=C(\O)CO.CO  140  351
CO/C(C)=C\C=C=N>>C=C=CC=C=N.CO  140  336
CC/C(N)=N/C(NO)OC>>CCC(=N)/N=C\NO.CO  64  118